Loss of methane: 10 computed examples (gas phase, electronic energies; products apart, ions in contact; closed-shell steps only; from a machine-learned potential)

(reaction energy, barrier; kcal/mol)
CS/C(C)=C(\N)Cl → C.CC(=S)C(=N)Cl: 14 ± 1, 62 ± 1
C=C(CC)P(C)O → C.C=C(CC)P=O: 15 ± 1, 68 ± 1
CC/C(N)=C(/CC)N=S → C.C=C(N=S)C(=N)CC: 33 ± 2, 75 ± 2
C/C(N)=C(\N)C(C)Cl → C.CC(=N)/C(N)=C\Cl: 17 ± 1, 78 ± 1
CC(C)(C)/[NH+]=C/CO → C.CC(C)=[N+]=CCO: 27 ± 1, 86 ± 1
CC[C@](C)(N)C[C@H](N)F → C.CCC(=N)CC(N)F: 14 ± 1, 88 ± 2
CC(C)(O)C1CCO1 → C.CC(=O)C1CCO1: 12 ± 1, 93 ± 1
C[C@H]1NCOC[C@@]1(C)S → C.CC1NCOCC1=S: 22 ± 1, 93 ± 2
CC(C)[C@H](C)[C@@H](C)Cl → C.C=C[C@H](C)[C@@H](C)Cl: 20 ± 1, 94 ± 2
CC1C(=N)C(C)(C)NC=C1O → C.CC1=NC=C(O)C(C)C1=N: 9 ± 1, 98 ± 1